Calculated reaction energies (gas phase, electronic energies; closed-shell steps only; from a machine-learned potential, ±1.2 kJ/mol)

Reactions of CB1CO1

| product | reaction energy (kJ/mol) | kind |
|---|---|---|
| CBC=O | 105 |  |
| C/C=B/O | 34 |  |
| C=BOC | 69 |  |
| C=BCO | 193 |  |